Calculated start, saddle point and product (gas phase, electronic energies; from a machine-learned potential, ±2 kJ/mol)

CCN1NC1(C)O → CCNNC(C)=O

Reactant (Å):
C -1.9 0.3 1.5
C -0.8 -0.5 0.9
N 0.2 0.5 0.4
N -0.1 1.0 -0.9
C 1.1 0.2 -0.7
C 1.2 -1.1 -1.3
O 2.4 0.8 -0.6
H -1.6 0.8 2.3
H -2.7 -0.4 1.8
H -2.4 0.9 0.8
H -1.1 -1.1 0.0
H -0.3 -1.1 1.6
H 0.2 2.0 -0.9
H 1.8 -1.8 -0.7
H 1.8 -1.0 -2.3
H 0.2 -1.5 -1.5
H 2.3 1.4 0.2

Transition state (Å), 163 kJ/mol above it:
C -1.8 0.5 1.6
C -0.7 -0.4 1.0
N 0.3 0.4 0.4
N -0.0 1.0 -1.0
C 1.2 0.1 -0.8
C 1.2 -1.2 -1.5
O 2.3 0.8 -0.5
H -1.4 1.1 2.3
H -2.6 -0.1 2.0
H -2.3 1.1 0.8
H -1.1 -1.1 0.2
H -0.2 -1.0 1.8
H 0.3 1.9 -0.9
H 1.9 -1.8 -1.0
H 1.7 -1.0 -2.5
H 0.3 -1.6 -1.7
H 1.4 1.0 0.6

Product (Å), at -99 kJ/mol:
C -1.9 1.0 1.1
C -1.2 -0.3 0.8
N 0.3 -0.2 0.8
N 0.8 0.6 -0.2
C 1.4 0.1 -1.3
C 1.8 -1.3 -1.2
O 1.7 0.9 -2.2
H -1.6 1.5 2.0
H -3.0 0.8 1.1
H -1.7 1.7 0.3
H -1.5 -0.8 -0.1
H -1.4 -1.0 1.6
H 0.4 1.6 -0.3
H 2.4 -1.5 -0.3
H 2.4 -1.6 -2.1
H 0.9 -1.9 -1.1
H 0.6 0.1 1.7

Changing bonds at start, saddle and product (Å; atoms numbered as listed): N3–C5 1.42, 1.50, 2.42; O7–H17 0.96, 1.37, 4.13; N3–H17 2.27, 1.24, 1.01